Calculated reactions, lowest barriers found (gas phase, no zero-point energy; relative to separate molecules; ±0.7 kcal/mol)

# C=COC.C[Si](C)(C)CC=N

| product | barrier (kcal/mol) | reaction energy (kcal/mol) | kind |
|---|---|---|---|
| COCCN/C=C\[Si](C)(C)C | 45.6 | -13.3 | addition |
| CNC(CC=O)C[Si](C)(C)C | 74.6 | -27.1 |  |
| COCCC[Si](C)(C)CC=N | 95.5 | -17.2 | addition |

* * *

# C=COC.CC(=N)C1CC1

| product | barrier (kcal/mol) | reaction energy (kcal/mol) | kind |
|---|---|---|---|
| COC(C)NC(C)=C1CC1 | 50.0 | -5.5 | addition |
| COC(C)/N=C(\C)C1CC1 | 54.6 | -18.7 | addition |

* * *

# C#CCCC=N.C=COC

| product | barrier (kcal/mol) | reaction energy (kcal/mol) | kind |
|---|---|---|---|
| C#CCC/C=N\C(C)OC | 54.0 | -18.2 | addition |